Computed reactant, transition state and product (gas phase, no zero-point energy; ±4 kJ/mol)

CC(=O)OCC(O)(O)OC(F)(F)F → CC(=O)OCC(=O)O.F.O=C(F)F

Start (Å)
C 1.182 0.838 0.733
O 2.560 0.922 0.642
O 0.812 1.153 1.999
C 0.701 -0.560 0.403
O 0.573 1.858 -0.112
C 0.562 1.739 -1.442
F 1.754 1.342 -1.944
F -0.335 0.861 -1.891
F 0.278 2.915 -1.966
O -0.710 -0.594 0.542
C -1.282 -1.728 0.084
C -2.771 -1.673 0.227
O -0.648 -2.638 -0.382
H 2.827 0.868 -0.279
H 1.277 1.960 2.243
H 1.174 -1.239 1.110
H 0.995 -0.846 -0.604
H -3.040 -1.318 1.218
H -3.169 -0.966 -0.500
H -3.186 -2.657 0.043

Saddle point (Å), 87 kJ/mol above the start
C 1.314 0.648 0.956
O 2.444 1.077 0.558
O 0.862 1.067 2.088
C 0.722 -0.613 0.420
O 0.228 1.934 -0.404
C 0.475 1.782 -1.596
F 1.975 1.258 -1.788
F -0.154 0.797 -2.269
F 0.507 2.838 -2.400
O -0.657 -0.628 0.700
C -1.286 -1.738 0.234
C -2.766 -1.621 0.413
O -0.689 -2.652 -0.264
H 2.438 1.084 -0.477
H 1.349 1.865 2.338
H 1.237 -1.434 0.927
H 0.925 -0.691 -0.646
H -3.000 -1.235 1.400
H -3.143 -0.912 -0.322
H -3.224 -2.590 0.255

Product (Å), -39 kJ/mol from the start
C 1.361 0.582 1.105
O 2.364 1.105 0.667
O 0.828 0.924 2.268
C 0.672 -0.560 0.416
O -0.021 2.207 -1.097
C 0.163 2.022 -2.241
F 2.599 1.056 -1.909
F -0.099 0.913 -2.881
F 0.615 2.894 -3.097
O -0.692 -0.595 0.796
C -1.322 -1.760 0.513
C -2.764 -1.686 0.903
O -0.765 -2.698 0.010
H 2.639 1.075 -0.968
H 1.368 1.645 2.621
H 1.175 -1.484 0.702
H 0.779 -0.438 -0.660
H -2.855 -1.337 1.928
H -3.269 -0.964 0.263
H -3.220 -2.662 0.788

Bond lengths, start to saddle to product (Å; atoms in order): C1–O5 1.46, 2.16, 3.07; O2–H14 0.96, 1.04, 1.66; C6–F7 1.35, 1.60, 2.64; F7–H14 2.04, 1.40, 0.94